Lowest calculated barriers found (gas phase, electronic energies; products apart; closed-shell steps only; from a machine-learned potential, ±0.7 kcal/mol)

Start: C=NC(C)(CCCl)CON
  CC1(CCCl)CONCN1   ΔE = -14.0 kcal/mol   activation energy 52.8 kcal/mol
  C=CC(C)(CON)N=C.Cl   ΔE = 19.4 kcal/mol   activation energy 61.0 kcal/mol  (loss of hydrogen chloride)